Ring closure (ring of 6): 5 computed examples (gas phase, no zero-point energy; closed-shell steps only; machine-learned potential)

barrier in kJ/mol
C=C=C(C)/N=C(/N)N=C → C=C1CN=C(N)N=C1C: 80 ± 3
C#C/C(CN)=N\C(=O)N=S → NCC1=C=C[N+](=S)C([O-])=N1: 113 ± 9
C#C/C(CN)=N\C(=O)N=S → NCC1=C=COC(N=S)=N1: 133 ± 9
C=CC(=O)C1=C=NCCC1=C → [O-]C1=CCCC2=C1C#[N+]CC2: 169 ± 9
C#CC=C=C=C → C1=CC#CCC=1: 240 ± 1